Calculated reactions (electronic energies, gas phase)

C=CC(CC(C)=O)S/C=C\C1CC1
→ CC(=O)C/C=C\CC(C=S)C1CC1: activation energy 25.4 ± 0.9 kcal/mol
→ C/C=C\CC(C)=O.S=C=CC1CC1: activation energy 45.6 ± 0.9 kcal/mol
→ CC(=O)CC1=CCC(C2CC2)CS1: activation energy 64.8 ± 0.9 kcal/mol
→ C=CC(CC(C)=O)S/C=C\C(=C)C: activation energy 72.6 ± 2.2 kcal/mol